[1,2] hydrogen shift: 12 computed examples (electronic energies, gas phase; closed-shell steps only)

reaction energy, barrier in kJ/mol
C[C@H]1NS[C@@H](C)C1=S>>CC1=[NH+]S[C@@H](C)[C@H]1[S-]  81 ± 2  141 ± 3
CNC#CN(C)O>>C/N=C\[C]N(C)O  -13 ± 2  269 ± 2
CC[C@]1(Cl)[C@@H](C)CC=N[C@H]1O>>CC[C@]1(Cl)[C@@H](C)C[C]N[C@H]1O  143 ± 3  340 ± 3
C/C(=N/O)C1(Cl)CCC=CS1>>C/C(=[NH+]/[O-])C1(Cl)CCC=CS1  34 ± 3  231 ± 3
N=C(CO)C1CN1>>N=C(CO)C1[CH-][NH2+]1  216 ± 2  284 ± 2
CC[C@@H]([C@H](C)N(C)C)[C@H](C)Cl>>[CH2-][NH+](C)C(C)C(CC)C(C)Cl  250 ± 3  372 ± 3
[CH2+]/C=C/CC1CC1>>C=CC[CH+]C1CC1  -25 ± 1  35 ± 1
FC[C@H]1CN=N[C@H]1F>>FC[C@H]1C=[NH+][N-][C@H]1F  65 ± 2  278 ± 2
CC/C(=N\N)N(C)CC>>CC/C(N[NH-])=[N+](\C)CC  108 ± 3  273 ± 3
BC1=C(C)CO1>>[BH2-]=C1[O+]=CC1C  127 ± 2  193 ± 2
CC1CC[O+]=C1[BH2-]Br>>C[C@H]1CCO[C@H]1BBr  -41 ± 2  19 ± 2
CCn1[nH]nnc1=O>>CC[NH+]1N=NN=C1[O-]  68 ± 2  221 ± 2